Calculated reaction path (electronic energies, gas phase; from a machine-learned potential, ±0.9 kcal/mol)

C=CC([SiH3])OC/C=C/OC(F)(F)F → C/C=C/[SiH3].O=C/C=C/OC(F)(F)F

Start (Å)
C -2.760 0.351 0.942
C -1.814 0.390 0.004
C -1.015 1.611 -0.324
O 0.390 1.350 -0.378
C 0.947 0.920 0.853
C 1.458 -0.487 0.789
C 1.417 -1.191 -0.333
Si -1.467 2.286 -2.035
O 1.847 -2.494 -0.537
C 2.302 -3.221 0.499
F 2.617 -4.416 0.037
F 3.389 -2.693 1.065
F 1.391 -3.371 1.461
H -2.977 1.218 1.554
H -3.348 -0.539 1.113
H -1.608 -0.490 -0.595
H -1.222 2.385 0.428
H 0.201 0.996 1.650
H 1.766 1.599 1.103
H 1.870 -0.887 1.704
H 1.027 -0.796 -1.256
H -0.595 3.425 -2.370
H -1.298 1.209 -3.030
H -2.877 2.718 -2.010

Saddle point (Å), 39.7 kcal/mol above the start
C -1.748 0.523 1.589
C -1.915 0.604 0.209
C -1.455 1.765 -0.410
O 0.445 1.624 -0.095
C 0.783 0.930 0.961
C 1.309 -0.444 0.748
C 1.242 -0.992 -0.462
Si -1.260 1.920 -2.258
O 1.602 -2.277 -0.836
C 1.934 -3.178 0.108
F 2.172 -4.323 -0.502
F 3.028 -2.831 0.787
F 0.960 -3.371 0.998
H -1.861 1.427 2.177
H -1.934 -0.406 2.115
H -2.004 -0.311 -0.363
H -1.521 2.675 0.176
H -0.313 0.621 1.579
H 1.260 1.499 1.765
H 1.672 -0.981 1.612
H 0.896 -0.448 -1.326
H -0.270 2.962 -2.571
H -0.826 0.612 -2.784
H -2.552 2.278 -2.880

Product (Å), -8.1 kcal/mol from the start
C -1.816 -0.118 1.706
C -1.702 0.026 0.223
C -1.791 1.179 -0.451
O 1.441 2.431 -0.104
C 1.710 1.685 0.812
C 1.797 0.218 0.694
C 1.567 -0.325 -0.503
Si -1.624 1.266 -2.292
O 1.550 -1.649 -0.847
C 1.706 -2.592 0.114
F 1.622 -3.766 -0.472
F 2.884 -2.502 0.725
F 0.760 -2.513 1.048
H -2.008 0.842 2.182
H -2.624 -0.802 1.968
H -1.528 -0.895 -0.329
H -1.959 2.088 0.121
H -0.898 -0.538 2.122
H 1.903 2.087 1.819
H 2.021 -0.358 1.577
H 1.351 0.286 -1.365
H -0.594 2.244 -2.693
H -1.230 -0.074 -2.780
H -2.897 1.653 -2.934

Bond lengths, start to saddle to product (Å; atoms in order): C3–O4 1.43, 1.93, 3.48; C5–H18 1.09, 1.29, 3.67; C1–H18 3.11, 1.44, 1.09